Computed barriers for different R in [R]CC(=O)C[O-] ([1,2] shift of a group) (gas phase, no zero-point energy; lowest routes found; from a machine-learned potential)

R = trifluoromethyl: O=C(C[O-])CC(F)(F)F → [CH2-]OC(=O)CC(F)(F)F

| R | barrier (kcal/mol) | reaction energy (kcal/mol) |
|---|---|---|
| tert-butyl | 30.4 ± 0.4 | 22.5 ± 0.4 |
| methyl | 28.9 ± 0.2 | 22.3 ± 0.2 |
| trifluoromethyl | 31.4 ± 0.6 | 22.5 ± 0.6 |
| methylsulfonyl | 34.0 ± 0.6 | 25.5 ± 0.6 |
| cyclobutyl | 30.4 ± 0.4 | 23.3 ± 0.4 |
| dimethylamino | 29.9 ± 0.6 | 22.7 ± 0.6 |
| fluoromethyl | 28.7 ± 0.5 | 22.9 ± 0.5 |
| 2-furyl | 32.0 ± 0.4 | 23.6 ± 0.4 |
| phenyl | 39.3 ± 0.5 | 26.8 ± 0.4 |
| fluoro | 31.4 ± 0.4 | 21.7 ± 0.4 |
| isopropyl | 36.5 ± 0.3 | 23.7 ± 0.3 |
| 4-methylphenyl | 33.8 ± 0.5 | 24.4 ± 0.5 |
| trifluoromethoxy | 31.6 ± 0.7 | 22.0 ± 0.7 |
| isopropenyl | 31.0 ± 0.3 | 23.6 ± 0.3 |
| 4-chlorophenyl | 33.2 ± 0.8 | 24.8 ± 0.8 |
| phenoxy | 34.9 ± 0.5 | 24.9 ± 0.5 |
| ethyl | 37.5 ± 0.3 | 23.3 ± 0.3 |
| chloro | 31.7 ± 0.4 | 22.6 ± 0.4 |